Easiest computed reactions found for OCF, by partner (gas phase, no zero-point energy; reactants and products apart; closed-shell steps only)

| partner | products | barrier (kcal/mol) | reaction energy (kcal/mol) |
|---|---|---|---|
| vinyl alcohol | C=O.CC=O.F | 21.8 ± 0.4 | +1.7 ± 0.4 |
| hydrogen cyanide | N=COCF | 51.3 ± 0.3 | -12.7 ± 0.3 |
| ammonia | C=O.F.N | 11.5 ± 0.3 | +11.0 ± 0.3 |
| hydrogen bromide | F.OCBr | 31.2 ± 0.3 | -5.3 ± 0.3 |
| ethanol | C=O.CCO.F | 15.3 ± 0.4 | +11.0 ± 0.4 |
| formic acid | OC(O)OCF | 35.5 ± 0.4 | -3.8 ± 0.4 |
| hydrogen chloride | F.OCCl | 34.9 ± 0.3 | -3.7 ± 0.3 |
| 1-methoxybutadiene | CO/C=C/C(C)OCF | 42.5 ± 0.7 | -17.2 ± 0.6 |
| trimethylphosphine | C.CP(C)OCF | 69.2 ± 0.5 | -14.2 ± 0.5 |